Isomers, calculated energies in kcal/mol (gas phase, electronic energies; best shapes found; ±0.6 kcal/mol)

isomer,energy
CC1C(=O)NSC1=S,0.0
Cc1c(O)[nH]sc1=S,3.8
CC1=C([S-])S[NH2+]C1=O,18.0
NSC1=C(C=O)CS1,31.3
NS/C(S)=C1/CC1=O,61.9

---

isomer,energy
CO/N=C/c1ccco1,0.0
C/[N+]([O-])=C\c1ccco1,3.5
[CH2-]/[N+](O)=C\c1ccco1,32.2